Lowest calculated barriers found (gas phase, electronic energies; relative to separate molecules; products apart, ions in contact; closed-shell steps only)

Start: C#C[C@@H](C)[C@@]1(C)CCNSC1

| product | barrier (eV) | reaction energy (eV) |
|---|---|---|
| C=C=CC.CC1=CCNSC1 | 2.84 ± 0.03 | 0.94 ± 0.03 |
| C=C1CCNSC1.C=C=CC | 3.14 ± 0.03 | 0.98 ± 0.03 |
| C#CC(C)C(C)(C)CSN=C | 4.62 ± 0.03 | 0.65 ± 0.03 |

Start: COC(=C(C)C)C(C)N

| product | barrier (eV) | reaction energy (eV) |
|---|---|---|
| C=CC(OC)=C(C)C.N | 3.17 ± 0.03 | 0.54 ± 0.03 |

Start: C=C=C(CC)C(N)F

| product | barrier (eV) | reaction energy (eV) |
|---|---|---|
| C=C=C(C=N)CC.F | 1.70 ± 0.02 | 0.48 ± 0.02 |
| C#C/C(=C\N)CC.F | 2.27 ± 0.03 | 0.51 ± 0.02 |
| CC#CCC.N=CF | 2.28 ± 0.02 | 0.74 ± 0.02 |

Start: CCC1=C(C)CCC1(C)O

| product | barrier (eV) | reaction energy (eV) |
|---|---|---|
| C=C1CCC(C)=C1CC.O | 2.66 ± 0.02 | 0.49 ± 0.02 |
| CC[C@@]12O[C@]1(C)CC[C@H]2C | 3.03 ± 0.02 | 0.36 ± 0.02 |
| C.CCC1=C(O)CC=C1C | 3.24 ± 0.02 | 0.76 ± 0.02 |
| C.C=C1CCC(C)(O)C1=C | 3.48 ± 0.09 | 0.98 ± 0.02 |
| CC/C=C(\C)CCC(C)=O | 3.56 ± 0.02 | 0.35 ± 0.02 |
| C.CCC1=C(C)CCC1=O | 3.59 ± 0.02 | 0.03 ± 0.02 |
| CC/C(C)=C(/CC)C(C)=O | 3.63 ± 0.02 | 0.33 ± 0.02 |

Start: CN1C(=O)C1=S.NC(S)CO

| product | barrier (eV) | reaction energy (eV) |
|---|---|---|
| CN1C(=O)[C@@]1(S)S[C@@H](N)CO | 1.04 ± 0.03 | -0.61 ± 0.03 |

Start: CCCC(CN)NPO

| product | barrier (eV) | reaction energy (eV) |
|---|---|---|
| CCC[C-](C[NH3+])NPO | 3.26 ± 0.03 | 2.90 ± 0.03 |
| CCC/C=N\PO.CN | 3.80 ± 0.09 | 1.32 ± 0.03 |
| CC/C=C/CN.NPO | 3.82 ± 0.03 | 1.00 ± 0.03 |
| CCC/C=C/N.NPO | 3.88 ± 0.03 | 0.83 ± 0.03 |
| C=N.CCCCNPO | 5.14 ± 0.03 | 1.26 ± 0.03 |

Start: C=C/C=C(\C)C(C)Br

| product | barrier (eV) | reaction energy (eV) |
|---|---|---|
| C=C(/C=C\C)C(C)Br | 1.81 ± 0.02 | 0.18 ± 0.02 |
| Br.C=C/C=C(\C)C=C | 1.98 ± 0.03 | 0.83 ± 0.03 |
| C/C=C(C)\C=C/CBr | 2.03 ± 0.03 | 0.15 ± 0.02 |

Start: C[C@@H](S)C1=N[C@@H]2N[C@H]12

| product | barrier (eV) | reaction energy (eV) |
|---|---|---|
| CC(S)c1c[nH]cn1 | 1.45 ± 0.09 | -3.09 ± 0.02 |
| C[C@H]1S/C1=N\[C@H]1CN1 | 2.24 ± 0.03 | -0.74 ± 0.02 |
| C[C@@H](S)[C@]12C=N[C@H]1N2 | 2.52 ± 0.02 | 0.09 ± 0.02 |
| CC(S)C1=NCN[C]1 | 2.54 ± 0.02 | -0.91 ± 0.02 |
| CC(S)C1=CC(=N)N1 | 2.56 ± 0.09 | -1.20 ± 0.02 |
| C1=CN1.CC(S)C#N | 2.98 ± 0.02 | 1.36 ± 0.02 |

Start: NC/C(F)=C\CC(Cl)Br

| product | barrier (eV) | reaction energy (eV) |
|---|---|---|
| [Br-].[NH3+]C/C(F)=C\C=C\Cl | 2.27 ± 0.03 | 0.38 ± 0.03 |
| Br.NC/C(F)=C\C=C\Cl | 2.44 ± 0.03 | 0.67 ± 0.03 |
| Cl.NC/C(F)=C\C=C\Br | 2.65 ± 0.03 | 0.56 ± 0.03 |
| F.NCC#CCC(Cl)Br | 3.15 ± 0.03 | 1.09 ± 0.03 |
| F.NC=C=CCC(Cl)Br | 3.31 ± 0.03 | 0.99 ± 0.03 |
| F[C@@]1(CC[C@H](Cl)Br)CN1 | 3.50 ± 0.03 | 0.30 ± 0.03 |

Start: C[C@@H](N)C1=CN(O)[C@@H]1O

| product | barrier (eV) | reaction energy (eV) |
|---|---|---|
| CC(N)C(/C=N/O)=C\O | 0.62 ± 0.03 | -0.83 ± 0.03 |
| CC(N)C(=C/O)/C=N/O | 1.01 ± 0.03 | -1.18 ± 0.03 |
| C[C@@H](N)[C@@]1(C=O)C=N1.O | 1.65 ± 0.03 | -0.84 ± 0.03 |
| C[C@@H](N)[C@@]1(O)C=N[C@@H]1O | 1.83 ± 0.03 | -1.64 ± 0.03 |
| C[C@@H](N)C12[C@@H](O)N1[C@@H]2O | 2.22 ± 0.09 | -0.95 ± 0.03 |
| CC(N)C1=CN=C1O.O | 2.28 ± 0.09 | -0.08 ± 0.03 |

Start: C=C(C)OCCO

| product | barrier (eV) | reaction energy (eV) |
|---|---|---|
| CC1(C)OCCO1 | 2.24 ± 0.01 | -0.57 ± 0.01 |
| C=COC(=C)C.O | 3.47 ± 0.01 | 0.55 ± 0.01 |
| C=C(C)O.CC=O | 3.68 ± 0.02 | 0.15 ± 0.01 |
| C=C=C.OCCO | 3.72 ± 0.01 | 1.54 ± 0.01 |
| C=C(C)OC(C)O | 4.50 ± 0.01 | -0.37 ± 0.01 |

Start: CC(=O)CC1=NC(C)C1

| product | barrier (eV) | reaction energy (eV) |
|---|---|---|
| C=C(CC(C)=O)/N=C/C | 1.50 ± 0.03 | -0.17 ± 0.03 |
| CC(=O)/C=C1/CC(C)N1 | 2.69 ± 0.03 | -0.30 ± 0.03 |
| C/C(O)=C/C1=NC(C)C1 | 2.77 ± 0.03 | -0.16 ± 0.03 |